Easiest calculated reactions found for CS(=O)/C=C\O, by partner (gas phase, no zero-point energy; relative to separate molecules; closed-shell steps only; from a machine-learned potential)

- dimethylborane → CB(C)C(CO)S(C)=O (barrier 11 ± 1 kcal/mol, reaction energy -26 ± 1 kcal/mol)
- phosphaethene → CPC(C=O)S(C)=O (barrier 20 ± 1 kcal/mol, reaction energy -30 ± 1 kcal/mol)
- hydroxylamine → C[S+](O)[CH-]C(O)ON (barrier 31 ± 1 kcal/mol, reaction energy 10 ± 1 kcal/mol)
- methanethiol → CSC(O)[CH-][S+](C)O (barrier 31 ± 1 kcal/mol, reaction energy 10 ± 1 kcal/mol)
- formic acid → CS(=O)CC(O)OC=O (barrier 35 ± 1 kcal/mol, reaction energy -14 ± 1 kcal/mol)
- dimethylamine → CNCC(CO)S(C)=O (barrier 66 ± 2 kcal/mol, reaction energy -17 ± 1 kcal/mol)